Calculated barriers (gas phase, electronic energies; relative to separate molecules; closed-shell steps only)

reaction, barrier (kcal/mol)
CC=C=CN>>C/C=C/C=N,51.0 ± 0.4
CC=C=CN>>C/C=C\C=N,53.1 ± 0.3
CC=C=CN>>C=C/C=C/N,68.7 ± 0.4
CC=C=CN>>CC#CC=N.[H][H],72.7 ± 0.4
CC=C=CN>>C=CC#CN.[H][H],77.2 ± 0.3
CC=C=CN>>CC#CCN,80.3 ± 0.3
CC=C=CN>>C.C#CC=N,86.5 ± 0.3
C=CC(CC)N(CC)CC>>C/C=C\CC.C/C=N\CC,60.7 ± 0.7
C=CC(CC)N(CC)CC>>C=C.C=CC(CC)NCC,69.8 ± 0.7
C=CC(CC)N(CC)CC>>C=C/C=C/C.CCNCC,72.6 ± 0.7
C=CC(CC)N(CC)CC>>C=C=CCC.CCNCC,77.2 ± 0.7
CC=C=COC(F)(F)F>>C#CC(C)F.O=C(F)F,58.6 ± 0.6
CC=C=COC(F)(F)F>>C#CC=C.OC(F)(F)F,66.5 ± 0.7
CC=C=COC(F)(F)F>>CC=C=CF.O=C(F)F,68.7 ± 0.6
CC=C=COC(F)(F)F>>C/C=C(/C=O)C(F)(F)F,81.0 ± 0.6
CC=C=COC(F)(F)F>>C/C=C(\F)[CH-][O+]=C(F)F,83.3 ± 0.6
SCC=C=Cc1cccs1>>C(=C\C1CS1)/c1cccs1,31.6 ± 2.1
SCC=C=Cc1cccs1>>S/C=C/C=C/c1cccs1,63.4 ± 0.7
SCC=C=Cc1cccs1>>SC1C=C1/C=C1\CC=CS1,71.1 ± 0.7
C=CPC(C)Cl.Cl/C(Br)=C1\OP1>>C[C@H](Cl)/P=C/C[C@@](Cl)(Br)[C@H]1OP1,25.1 ± 0.8
C=CPC(C)Cl.Cl/C(Br)=C1\OP1>>C[C@H](Cl)PCC[C@](Cl)(Br)C1=PO1,31.7 ± 0.8
C=C1C2NN12.C=NOC(=C)C>>C=NOC(=C)CC[C@H]1[C@@H]2NN12,35.9 ± 0.8
C=NC(C)(O)N1OO1.N=C1[C@H](N)[C@H]1S>>C[C@](O)(NCNC1=C(S)[C@H]1N)N1OO1,42.3 ± 1.0
CCC(C)(Cl)COC=C=O>>CCC1(Cl)COCC(=O)C1,58.2 ± 0.7
CCC(C)(Cl)COC=C=O>>CC[C@H](C)[C@H](Cl)OC=C=O,61.6 ± 0.7
CCC(C)(Cl)COC=C=O>>CC[C@]1(C)CO[C@@H]1C(=O)Cl,63.3 ± 0.7
CCC(C)(Cl)COC=C=O>>CC[C@](C)(Cl)[C@@H]1O[C]CO1,65.8 ± 0.7
CCC(C)(Cl)COC=C=O>>C#CO.CCC(C)(Cl)C=O,68.2 ± 0.7
C[B-]1(C)[NH+]=NC1C(=O)Cl>>CB1O[C@](C)(Cl)[C@H]1N=N,64.2 ± 0.7
CC12[BH2-][S+]1C2.COn1oc(S)nc1=S>>CON1OC(S)=NC12[SH+][BH-]2C1(C)CS1,19.8 ± 1.0
C[C@H]1BC[C@@H]1C=C=S>>BCC(C=C)C=C=S,21.5 ± 0.6
C[C@H]1BC[C@@H]1C=C=S>>BC/C(C=C=S)=C/C,27.7 ± 0.6
C[C@H]1BC[C@@H]1C=C=S>>C[C@H]1BSC2=C[C@H]1C2,36.4 ± 0.6
CC[C@H]1C[C@H]1CN>>CCC(C)/C=C/N,71.1 ± 2.1
CC[C@H]1C[C@H]1CN>>CC/C(C)=C\CN,72.1 ± 2.1